Isomers, calculated energies in kJ/mol (gas phase, no zero-point energy; best shapes found; machine-learned potential, ±1.2 kJ/mol)

C=C/C=C/CCO  0
C=CC/C=C/CO  24
C=C/C=C/OCC  26
C=CCC1CCO1  55